Computed activation energies (gas phase, no zero-point energy; relative to separate molecules; closed-shell steps only)

COC(=[O:1])[CH2:2]Br.FC(Cl)[N:4]=[CH2:3] → CO/C([O:1][CH2:3][NH:4]C(F)Cl)=[CH:2]\Br (addition): broken C2-H5; formed O1-C3, H5-N4; activation energy 37.2 ± 0.8 kcal/mol

CO[C:1](CBr)=[O:2].F[CH:4](Cl)N=[CH2:3] → CO[C:1](CBr)([OH:2])[CH2:3]/N=[C:4](\F)Cl (addition): broken C4-H5; formed C1-C3, O2-H5; activation energy 47.0 ± 0.8 kcal/mol

CO[C:1](CBr)=[O:2].F[CH:4](Cl)N=[CH2:3] → CO[CH:1](CBr)[O:2][CH2:3]/N=[C:4](/F)Cl (addition): broken C4-H5; formed C1-H5, O2-C3; activation energy 49.3 ± 0.8 kcal/mol

CO[C:1](CBr)=[O:2].F[CH:4](Cl)N=[CH2:3] → CO[CH:1](CBr)[O:2][CH2:3]/N=[C:4](\F)Cl (addition): broken C4-H5; formed C1-H5, O2-C3; activation energy 50.9 ± 0.8 kcal/mol

COC(=O)[CH2:1]Br.FC(Cl)[N:3]=[CH2:2] → COC(=O)[C@H:1](Br)[CH2:2][NH:3][C@H](F)Cl (addition): broken C1-H4; formed C1-C2, H4-N3; activation energy 78.8 ± 0.8 kcal/mol

CN=C=[C:1]=N[C:2](C)(Cl)[Cl:3] → CN=C=[C:1](/N=[C:2](\C)Cl)[Cl:3] ([1,3] shift of a group): broken C2-Cl3; formed C1-Cl3; activation energy 37.6 ± 0.7 kcal/mol

CC(Cl)(Cl)N=[C:2]=C=N[CH3:1] → CC(Cl)(Cl)/N=[CH:2]/[C]N=[CH2:1] ([1,4] hydrogen shift): broken C1-H3; formed C2-H3; activation energy 41.8 ± 0.8 kcal/mol

CC(Cl)(Cl)N=[C:3]=C=[N:2][CH3:1] → CC(Cl)(Cl)/N=[C:3](/C#[N:2])[CH3:1] ([1,3] shift of a group): broken C1-N2; formed C1-C3; activation energy 49.2 ± 2.1 kcal/mol

C/C(=N/[OH2+:1])c1ccc(C(F)(F)F)c[cH:2]1 → C/C(N=[OH+:1])=C1\C=CC(C(F)(F)F)=C[CH2:2]1 ([1,5] hydrogen shift): broken O1-H3; formed C2-H3; activation energy 15.9 ± 1.0 kcal/mol

C/C(c1ccc(C(F)(F)F)cc1)=[N:1]/[OH2+:2] → C/C(c1ccc(C(F)(F)F)cc1)=[NH+:1]/[OH:2] ([1,2] hydrogen shift): broken O2-H3; formed N1-H3; activation energy 32.6 ± 1.0 kcal/mol

C[C:3](=O)[O:1]C(COC(F)(F)F)=[NH2+:2] → C[C:3]#[O+].FC(F)(F)OCC([OH:1])=[NH:2] (fragmentation): broken O1-C3, N2-H4; formed O1-H4; activation energy 64.8 ± 0.8 kcal/mol